Calculated reactions and barriers (gas phase, no zero-point energy; relative to the pair in contact; products in contact; closed-shell steps only; ±0.5 kcal/mol)

C#CC#[CH:1].[Cl-:2] → [CH-]=C=C=[CH:1][Cl:2] (addition): formed C1–Cl2; ΔE 29 kcal/mol   barrier 31 kcal/mol

* * *

Clc1ccc([C:1]#[CH:2])[cH:3]c1.[Br-] → ClC1=C[C:3]2=C(C=C1)[CH:1]=[CH:2]2.[Br-] (exchange): broken C3–H4; formed C1–H4, C2–C3; ΔE 20 kcal/mol   barrier 99 kcal/mol

* * *

C#[C:1]C=C.[F-:2] → [CH-]=[C:1](C=C)[F:2] (addition): formed C1–F2; ΔE 5 kcal/mol   barrier 13 kcal/mol